Easiest reactions found, calculated (gas phase, electronic energies; products apart; closed-shell steps only)

{
  "reactant": "CC(=O)C(=N)C#N",
  "reactions_kcal_mol": [
    {
      "product": "CC1(O)N=C1C#N",
      "reaction_energy": 31.2,
      "barrier": 55.5,
      "error": 2.1
    },
    {
      "product": "C=C(O)C(=N)C#N",
      "reaction_energy": 3.4,
      "barrier": 71.2,
      "error": 0.5,
      "type": "[1,3] hydrogen shift"
    },
    {
      "product": "C=C=O.N=C=C=N",
      "reaction_energy": 70.0,
      "barrier": 81.6,
      "error": 0.5,
      "type": "loss of ketene"
    },
    {
      "product": "C=C=O.N#CC=N",
      "reaction_energy": 29.1,
      "barrier": 86.5,
      "error": 0.5,
      "type": "loss of ketene"
    }
  ]
}